Isomers, calculated energies in kcal/mol (gas phase, electronic energies; best shapes found; from a machine-learned potential)

C=C(N)C(=C=CF)C(C)=O < C=C1OC(C)(N)C1=C=CF < CC(=N)OC(C)=C=C=CF < CC1=C(C#CF)C(C)(N)O1
0.0, 15.2 ± 0.7, 17.3 ± 0.7, 28.2 ± 0.7

C=C1CC/C(=N/CCC(=O)O)O1 < C=CCCC(=O)/N=C/CC(=O)O < C=CC/C=C(O)/N=C/CC(=O)O
0.0, 5.7 ± 0.8, 17.8 ± 0.8

CC(=O)CC(=O)/N=C\N < C/C(O)=C\C(=O)/N=C\N < C=C(O)CC(=O)/N=C\N < CC(=O)C/C(O)=N/C=N
0.0, 5.5 ± 0.6, 7.7 ± 0.6, 7.8 ± 0.6

C[C@@H]1C=NC(=O)[C@@H](CCl)C1 < C=C(C)/C=N\C(=O)CCCl < C=C(C)/C=[NH+]\C([O-])=C/CCl < CC1=CC1/N=C(\O)CCCl
0.0, 15.0 ± 0.7, 47.0 ± 0.7, 53.6 ± 0.7

C[C@@H]1P[C@H](N)[C@H]1Cl < C[C@H]1[C@H](Cl)[C@H]1PN < C[C@H](P)[C@H](Cl)C=N < C=C[C@H](Cl)[C@@H](N)P
0.0, 5.0 ± 0.5, 6.4 ± 0.5, 12.9 ± 0.5

C=CCCC(N)N=C=O < N/C=N\C(=O)CC1CC1 < N=CNC(=O)CC1CC1 < N=C/N=C(\O)CC1CC1 < [NH2+]=CN/C([O-])=C\C1CC1
0.0, 2.7 ± 0.6, 4.6 ± 0.6, 9.4 ± 0.6, 29.4 ± 0.6

C=NC1COC(=O)O1 < CN1C(=O)OC1C=O < CN1[C@@H]2OC(=O)O[C@@H]21 < CN1[C]OC(=O)OC1
0.0, 12.5 ± 0.6, 17.9 ± 0.6, 34.3 ± 0.6

O=C(O)C1N=C(O)Cc2ccc(Cl)cc21 < O=C(O)/C=N/C(=O)Cc1ccc(Cl)cc1 < O=C(O)[C@@H]1[C@@H]2C=C(Cl)[C@H]3C=C2CC(=O)N31
0.0, 22.1 ± 1.1, 97.2 ± 1.1

CCC1(Cl)CCOC1=O < CC[C@@]1(Cl)C[C@H]1C(=O)O < CC[C@@H](Cl)C[C@@H]1OC1=O < CC[C@@]1(Cl)C[C@@]1(O)C=O < CCC1(Cl)C=CC1(O)O < CC[C@@]1(Cl)C[C@@H]2O[C@@]21O
0.0, 10.5 ± 0.6, 32.4 ± 0.6, 36.1 ± 0.6, 36.4 ± 0.6, 51.7 ± 0.6

COCCC(=O)/N=C/OC(C)=O < C=C(O)O/C=N/C(=O)CCOC < COC/C=C([O-])/[NH+]=C/OC(C)=O
0.0, 18.9 ± 0.8, 29.0 ± 0.8